Isomers by computed energy, kJ/mol (electronic energies, gas phase; best shapes found)

C=CC1=NC1/N=C(/C)OC  0
COC1(C)CC=C=NC=N1  3 ± 3
CO/C(C)=N/C=N\C1=CC1  37 ± 3
COC1(C)CC#CN=CN1  51 ± 3
CO/C(C)=N\C=N/C1=CC1  59 ± 3

CC1O/C1=N\C#CCO  0
CC1O/C1=N\C=C1/CO1  11 ± 3
C/C=C1\N=C=C(CO)O1  31 ± 9
CC1OC1=[N+]=C=CC[O-]  265 ± 9

C=C1C=NC(=O)C1  0
C=c1cnc(=C)o1  59 ± 2
C#CCCN=C=O  94 ± 2
C=C=CN1CC1=O  271 ± 2
C#CCOC1=NC1  336 ± 2

C=C/C(N=C)=C(/C)C=S  0
C=C/C(=N\C)C(C)=C=S  14 ± 3
C=N/C(=C\C)C(=C)C=S  22 ± 3
C=N/C(=C/C)C(C)=C=S  22 ± 3